Ring opening, calculated (electronic energies, gas phase)

(barrier; kcal/mol)
- NC1(F)C(=O)C1=S → N/C(F)=C(\[S-])C#[O+]: 5.0 ± 0.5
- C1OC2NN=C12 → N=NC1=COC1: 16.3 ± 0.5
- C=CN1OC1(N)O → C=C[N-]OC(=[NH2+])O: 30.7 ± 0.6
- CC(=O)C1CC(=C=S)N1C → C/N=C(\C#[S+])C/C=C(/C)[O-]: 35.8 ± 2.1
- C=C(CCF)[C@@H]1N[C@]1(C)CC → C=C([CH-]/[NH+]=C(/C)CC)CCF: 39.5 ± 0.8
- C=CCCC1C=NC1 → C=CCC/C=C\N=C: 39.9 ± 0.6
- N#CC1=CN/C(=C\F)O1 → N#C/C([O-])=C/[NH+]=C=CF: 43.9 ± 0.6